Computed reactions, easiest found (electronic energies, gas phase; reactants and products apart)

Reactant: NCC1(N=O)CCCS1
Product: C=N.O/N=C1\CCCS1
Barrier: 142 ± 3 kJ/mol
Reaction energy: 28 ± 3 kJ/mol

Reactant: NCC1(N=O)CCCS1
Product: NC/C(CCC=S)=N/O
Barrier: 145 ± 3 kJ/mol
Reaction energy: 8 ± 3 kJ/mol

Reactant: NCC1(N=O)CCCS1
Product: N=CC1(NO)CCCS1
Barrier: 164 ± 3 kJ/mol
Reaction energy: -29 ± 3 kJ/mol

Reactant: NCC1(N=O)CCCS1
Product: NC/[N+]([O-])=C1/CCCS1
Barrier: 186 ± 3 kJ/mol
Reaction energy: -33 ± 3 kJ/mol

Reactant: NCC1(N=O)CCCS1
Product: C=CCC(S)(CN)N=O
Barrier: 341 ± 9 kJ/mol
Reaction energy: 80 ± 3 kJ/mol

Reactant: C=CNNC=C.CC(O)/C=C/O
Product: C=CNN[C@@H](C)[C@@H](C=O)[C@@H](C)O
Barrier: 80 ± 4 kJ/mol
Reaction energy: -117 ± 4 kJ/mol

Reactant: CCCC(S)C=C=N
Product: CCC/C=C\C#N.S
Barrier: 170 ± 3 kJ/mol
Reaction energy: -33 ± 2 kJ/mol

Reactant: CCCC(S)C=C=N
Product: CCCC([S-])CC#[NH+]
Barrier: 199 ± 2 kJ/mol
Reaction energy: 172 ± 9 kJ/mol

Reactant: CCCC(S)C=C=N
Product: CCC/C=C\C(=N)S
Barrier: 206 ± 2 kJ/mol
Reaction energy: -47 ± 2 kJ/mol

Reactant: CCCC(S)C=C=N
Product: CCCC=C=C=N.S
Barrier: 257 ± 9 kJ/mol
Reaction energy: 135 ± 2 kJ/mol

Reactant: CCCC(S)C=C=N
Product: CCCC(S)CC#N
Barrier: 272 ± 2 kJ/mol
Reaction energy: -110 ± 2 kJ/mol

Reactant: CCCC(S)C=C=N
Product: CCC.N=C=CC=S
Barrier: 331 ± 2 kJ/mol
Reaction energy: 63 ± 2 kJ/mol